[R]c1ccccn1 with methyl vinyl ether ([4+2] cycloaddition): calculated barriers for 6 substituents R (gas phase, no zero-point energy; relative to separate molecules; lowest routes found; ±0.8 kcal/mol)

R = vinyl: C=COC.C=Cc1ccccn1 → C=CC1=N[C@@H]2C=C[C@H]1C[C@H]2OC

R,barrier / kcal/mol,reaction energy / kcal/mol
aminomethyl,32.5,-4.5
acetoxy,34.5,-4.8
vinyl,33.4,-4.0
formyl,31.0,-2.6
amino,32.3,-5.1
trifluoromethoxy,32.2,-4.7